Calculated reactions, lowest barriers found (gas phase, electronic energies; relative to separate molecules; ±0.7 kcal/mol)

Reactions of N#C/C=C/Cl.c1cc[nH]c1

| product | barrier (kcal/mol) | reaction energy (kcal/mol) | kind |
|---|---|---|---|
| N#C[C@H]1[C@H](Cl)[C@@H]2C=C[C@H]1N2 | 21.3 | -6.0 | [4+2] cycloaddition |
| Cl/C=C/C1=N[C@H]2C=C[C@@H]1N2 | 35.6 | 19.1 | [4+2] cycloaddition |
| Cl[C@H]1C=C=N[C@@H]2NC=C[C@H]12 | 43.3 | 33.1 | [4+2] cycloaddition |
| Cl[C@H]1C=C=N[C@H]2NC=C[C@@H]12 | 44.9 | 36.3 | [4+2] cycloaddition |
| N=C(/C=C/Cl)C1C=CN=C1 | 48.2 | 9.8 | addition |
| N#CC[C@H](Cl)[C@H]1C=CN=C1 | 49.7 | -7.8 | addition |
| N#C/C(=C/Cl)C1C=CCN1 | 51.9 | 5.1 | addition |
| N=C(/C=C/Cl)n1cccc1 | 62.9 | -9.2 | addition |